Loss of hydrogen bromide, calculated barrier and reaction energy (gas phase, electronic energies; products apart; closed-shell steps only; ±0.6 kcal/mol)

(barrier, reaction energy; kcal/mol)
CN=C=C(Br)C(N)(F)Br | Br.C=NC#CC(N)(F)Br | 68.6 | +29.8
CCN1C(=O)[C@@H](Br)NC[C@H]1O | Br.CCN1C(=O)C=NCC1O | 25.7 | +17.5
CC/C=C(\CC)OCBr | Br.CC/C=C1\CCCO1 | 60.0 | -0.6
O=C(O)[C@@H]1C[C@@H]1Br | Br.O=C(O)C1C=C1 | 70.6 | +41.3
CC1(C)CC/C(=C(/S)Br)CO1 | Br.CC1(C)CCC(=C=S)CO1 | 46.8 | +18.2
CC(=O)/C(CCBr)=N\O | Br.C=C/C(=N/O)C(C)=O | 59.9 | +19.9